Calculated start, saddle point and product (electronic energies, gas phase; ±0.7 kcal/mol)

CS[C@H](C)[C@H]1N=NSN1C → C/N=C/C(C)SC.N#[N+][S-] (retro-[3+2] cycloaddition)

Start (Å)
C 1.105 0.197 2.518
S 1.282 -1.105 1.284
C 1.068 -0.175 -0.261
C 1.898 1.099 -0.314
C -0.420 0.076 -0.519
N -0.528 0.960 -1.754
N -0.746 0.348 -2.791
S -0.959 -1.429 -2.433
N -1.169 -1.125 -0.787
C -2.585 -1.001 -0.412
H 1.152 -0.306 3.481
H 0.145 0.704 2.440
H 1.914 0.919 2.461
H 1.418 -0.872 -1.026
H 2.924 0.883 -0.022
H 1.897 1.514 -1.319
H 1.501 1.860 0.357
H -0.868 0.619 0.312
H -2.638 -0.864 0.666
H -3.095 -1.924 -0.669
H -3.077 -0.167 -0.917

Saddle point (Å), 29 kcal/mol above the start
C 1.038 -0.075 2.568
S 1.526 -1.183 1.235
C 1.108 -0.173 -0.226
C 1.868 1.145 -0.246
C -0.379 0.019 -0.360
N -0.348 0.971 -2.250
N -0.606 0.032 -2.920
S -0.990 -1.486 -2.602
N -1.159 -1.043 -0.550
C -2.590 -0.769 -0.359
H 1.174 -0.636 3.491
H -0.011 0.206 2.486
H 1.661 0.815 2.606
H 1.440 -0.812 -1.050
H 2.929 0.966 -0.087
H 1.729 1.656 -1.196
H 1.512 1.808 0.542
H -0.829 0.898 0.092
H -2.785 -0.743 0.713
H -3.178 -1.570 -0.795
H -2.898 0.183 -0.800

Product (Å), -8 kcal/mol from the start
C 1.437 0.688 2.875
S 1.611 -0.816 1.896
C 1.024 -0.278 0.259
C 1.649 1.027 -0.213
C -0.472 -0.213 0.247
N -0.348 0.290 -3.344
N -0.735 -0.720 -3.661
S -1.278 -2.134 -4.100
N -1.154 -0.910 -0.563
C -2.597 -0.784 -0.492
H 1.677 0.403 3.897
H 0.418 1.069 2.856
H 2.131 1.458 2.552
H 1.318 -1.095 -0.399
H 2.734 0.976 -0.145
H 1.367 1.214 -1.249
H 1.306 1.871 0.385
H -0.945 0.467 0.967
H -3.023 -1.757 -0.257
H -2.979 -0.492 -1.471
H -2.929 -0.055 0.255

Bond lengths, start to saddle to product (Å; atoms in order): C5–N6 1.52, 2.12, 3.63; S8–N9 1.69, 2.11, 3.75


C=C1CCCC1(C)C#N → C[C@@]12CCC[C@]1(C#N)C2

Start (Å)
C 1.924 1.068 0.471
C 0.673 0.682 0.238
C -0.551 1.573 0.165
C -1.739 0.622 -0.044
C -1.244 -0.724 0.489
C 0.231 -0.763 0.044
C 0.359 -1.168 -1.432
C 1.018 -1.693 0.857
N 1.641 -2.439 1.485
H 2.726 0.349 0.561
H 2.172 2.113 0.594
H -0.466 2.313 -0.630
H -0.654 2.119 1.103
H -1.982 0.538 -1.103
H -2.639 0.957 0.468
H -1.288 -0.737 1.578
H -1.806 -1.578 0.114
H -0.032 -2.172 -1.588
H 1.402 -1.141 -1.741
H -0.199 -0.473 -2.058

Saddle point (Å), 80 kcal/mol above the start
C 1.883 1.053 0.214
C 0.608 0.493 0.131
C -0.650 1.348 0.131
C -1.815 0.357 0.027
C -1.308 -0.936 0.694
C 0.184 -0.837 0.595
C 0.559 -0.450 -1.432
C 1.083 -1.836 0.981
N 1.858 -2.657 1.276
H 2.743 0.446 0.458
H 2.045 2.060 -0.142
H -0.642 2.089 -0.667
H -0.685 1.882 1.081
H -2.054 0.166 -1.017
H -2.719 0.730 0.503
H -1.595 -0.972 1.748
H -1.705 -1.837 0.223
H -0.281 -1.107 -1.643
H 1.509 -0.966 -1.504
H 0.525 0.415 -2.086

Product (Å), 5 kcal/mol from the start
C 1.257 0.452 0.844
C 0.467 0.379 -0.422
C -0.857 1.141 -0.428
C -1.875 0.188 0.210
C -1.076 -0.619 1.241
C 0.319 -0.718 0.632
C 1.165 0.122 -1.727
C 0.894 -2.014 0.407
N 1.361 -3.057 0.209
H 2.315 0.244 0.786
H 0.962 1.166 1.602
H -1.137 1.420 -1.444
H -0.769 2.062 0.151
H -2.249 -0.494 -0.555
H -2.731 0.704 0.643
H -1.031 -0.103 2.202
H -1.502 -1.604 1.415
H 0.484 -0.334 -2.445
H 2.013 -0.549 -1.594
H 1.533 1.056 -2.153

Bond lengths, start to saddle to product (Å; atoms in order): C6–C7 1.54, 2.10, 2.64; C1–C6 2.53, 2.57, 1.52; C2–C7 2.51, 1.83, 1.50


C=CC(N)(N)C=N → C#N.CC=C(N)N (loss of hydrogen cyanide)

Start (Å)
C -0.221 -0.150 2.143
C -0.238 -0.654 0.911
C -0.181 0.144 -0.366
N -1.430 0.081 -1.123
N 0.026 1.560 -0.086
C 0.916 -0.376 -1.285
N 1.908 -1.108 -0.979
H -0.307 -0.795 3.005
H -0.143 0.915 2.311
H -0.340 -1.726 0.771
H -1.654 -0.880 -1.352
H -2.177 0.434 -0.535
H 0.958 1.715 0.278
H -0.057 2.069 -0.957
H 0.831 -0.017 -2.311
H 1.867 -1.368 0.008

Saddle point (Å), 40 kcal/mol above the start
C 0.652 -0.541 1.708
C -0.457 -0.631 0.854
C -0.597 0.232 -0.249
N -1.587 0.027 -1.253
N -0.372 1.627 -0.104
C 1.021 -0.365 -1.109
N 2.032 -0.654 -0.511
H 0.766 -1.312 2.459
H 0.971 0.440 2.050
H -0.954 -1.589 0.756
H -1.894 -0.935 -1.280
H -2.385 0.623 -1.072
H 0.357 1.827 0.563
H -0.127 2.045 -0.991
H 0.746 -0.220 -2.146
H 1.584 -0.727 0.755

Product (Å), -6 kcal/mol from the start
C 0.068 -0.426 2.293
C -0.668 -0.587 0.998
C -0.616 0.286 -0.017
N -1.193 0.039 -1.284
N 0.007 1.534 0.016
C 1.663 -0.622 -2.513
N 2.770 -0.710 -2.830
H 0.334 -1.398 2.706
H -0.525 0.095 3.048
H -1.303 -1.454 0.876
H -1.775 -0.785 -1.268
H -1.739 0.831 -1.597
H 0.537 1.697 0.856
H 0.566 1.725 -0.803
H 0.632 -0.508 -2.218
H 0.999 0.129 2.164

Changing bonds at start, saddle and product (Å; atoms numbered as listed): C3–C6 1.52, 1.93, 3.50; N7–H16 1.02, 1.35, 5.36; C1–H16 3.23, 1.35, 1.09